Calculated reactions, lowest barriers found (electronic energies, gas phase; products apart; closed-shell steps only)

Reactions of CC/C(O)=C(/N)NC
- CC/C(O)=C(/[NH-])[NH2+]C: ΔE = 1.87 ± 0.02 eV, activation energy 2.37 ± 0.02 eV
- CC/C(O)=C(/[NH3+])[N-]C: ΔE = 1.95 ± 0.03 eV, activation energy 2.39 ± 0.02 eV
- CCC(O)/C(N)=N/C: ΔE = -0.54 ± 0.02 eV, activation energy 2.40 ± 0.02 eV
- CC=C=C(N)NC.O: ΔE = 1.16 ± 0.02 eV, activation energy 3.53 ± 0.02 eV
- CC[C@@]1(O)N[C@]1(C)N: ΔE = 0.06 ± 0.02 eV, activation energy 3.69 ± 0.09 eV

* * *

Reactions of N=C1C=CCCO1
- N#C/C=C\CCO: ΔE = 0.26 ± 0.02 eV, activation energy 2.72 ± 0.02 eV
- C=CC=C=N.C=O: ΔE = 2.20 ± 0.02 eV, activation energy 2.81 ± 0.02 eV
- NC1=C=CCCO1: ΔE = 1.92 ± 0.02 eV, activation energy 2.98 ± 0.02 eV
- C=C/C=C\C(=N)O: ΔE = 0.31 ± 0.02 eV, activation energy 3.33 ± 0.02 eV
- C=C/C=C\C(N)=O: ΔE = -0.19 ± 0.02 eV, activation energy 3.34 ± 0.02 eV
- NC1=CC=CCO1: ΔE = 0.28 ± 0.02 eV, activation energy 3.36 ± 0.02 eV